Isomers, calculated energies in kcal/mol (electronic energies, gas phase; best shapes found; machine-learned potential, ±0.6 kcal/mol)

O=C=N[C@H]1S[C@H]1C(=O)F  0.0
O=C=NC(C=S)C(=O)F  4.0
O=C(F)[C@@H]1[C@@H]2SC(=O)N12  26.3

OPOCC=C=S  0.0
OPC1COC1=S  1.9
O/P=C/COC=S  2.3
OCC1C(=S)P1O  17.7
OP1[C@@H]2CO[C@@]21S  19.4
OPC1=C(S)OC1  19.9

CC1(C=O)CC(=N)OC1(C)C  0.0
CC(C)(O)C(C)(C=O)CC#N  5.4
CC1(C)O[C@@H](O)[C@@]1(C)CC#N  11.8

CC1(O)COCC1=S  0.0
COCC(=S)C(C)=O  11.1
C=C(O)C(=S)COC  14.6
C=C(O)/C(S)=C\OC  17.1

C=CC1=NC(=O)NC1  0.0
C=C/C(C=N)=N/C=O  32.6
C=CC1(N=C=O)CN1  32.9
C=C=C(CN)N=C=O  35.0

C=C1[C@@H](C)CCO[C@@]1(C)F  0.0
C=C1CCCCOC1(C)F  0.6
C/C(F)=C(/C)C(C)CC=O  8.2
C/C(F)=C(\C)C(C)CC=O  8.9
C=C[C@H](C)C(=C)[C@@](C)(O)F  12.6
C=C(F)C(=C)C(C)CCO  21.5
C=CC(C)CCOC(=C)F  25.2